Isomers by computed energy, eV (gas phase, electronic energies; best shapes found)

| isomer | energy |
|---|---|
| C=C1NC(=O)OCC1F | 0.00 |
| CC1=NC(=O)OCC1F | 0.27 ± 0.03 |
| C[C@@H](N=C=O)[C@H](F)C=O | 0.33 ± 0.03 |
| C=C(F)/C(C)=N\C(=O)O | 0.34 ± 0.03 |
| C[C@@H](N=C=O)[C@@H](F)C=O | 0.37 ± 0.03 |
| C/C(N=C=O)=C(\F)CO | 0.62 ± 0.03 |
| C=C(N=C=O)C(F)CO | 0.65 ± 0.03 |
| C/C(=N/C=O)C(F)C=O | 1.01 ± 0.03 |

---

| isomer | energy |
|---|---|
| CCC(O)C#C/C=C/N | 0.00 |
| CCC(O)C#CCC=N | 0.12 ± 0.03 |
| N[C@@H]1C=C=C[C@H](O)CC1 | 0.17 ± 0.03 |
| CCC(O)=C=C=CCN | 0.44 ± 0.03 |
| CCC1OC1=C=CCN | 1.23 ± 0.03 |

---

| isomer | energy |
|---|---|
| CC1(C)CC(Cl)NC1=S | 0.00 |
| CC1(C)C(=S)NCC1Cl | 0.11 ± 0.03 |
| C[C@@H]1CNC(=S)[C@@]1(C)Cl | 0.13 ± 0.03 |
| CC1(C)C(S)=NCC1Cl | 0.58 ± 0.03 |
| C[C@@]12C[C@]1(S)NC[C@H]2Cl | 1.51 ± 0.03 |
| CC(C)(C=S)C(Cl)C=N | 1.53 ± 0.03 |
| CC1(C)[C@]2(Cl)C[NH2+][C@]12[S-] | 3.11 ± 0.03 |

---

| isomer | energy |
|---|---|
| CC(=S)C1=COCC1(C)Cl | 0.00 |
| C=C(S)C1=COCC1(C)Cl | 0.29 ± 0.03 |
| CC(=S)/C(C=O)=C(\C)CCl | 0.38 ± 0.03 |
| C/C(S)=C(\C=O)C1(Cl)CC1 | 0.72 ± 0.03 |
| CC1(Cl)COC/C1=C1\CS1 | 0.84 ± 0.03 |
| CC1=C2[C@@H](OC[C@@]2(C)Cl)S1 | 0.85 ± 0.03 |

---

| isomer | energy |
|---|---|
| C=C=C(O)CC | 0.00 |
| CCC#CCO | 0.14 ± 0.01 |
| CC/C=C1\CO1 | 0.44 ± 0.01 |

---

| isomer | energy |
|---|---|
| CC(C=N)(CO)ON | 0.00 |
| C[C@]1([C@@H](N)O)CNO1 | 0.11 ± 0.02 |
| C[C@@]1(ON)CO[C@@H]1N | 0.31 ± 0.02 |

---

| isomer | energy |
|---|---|
| CCC#N | 0.00 |
| C=CC=N | 0.88 ± 0.01 |
| [C-]#[N+]CC | 0.98 ± 0.01 |
| CC1C=N1 | 1.94 ± 0.01 |
| [CH]/N=C\C | 2.38 ± 0.01 |

---

| isomer | energy |
|---|---|
| C=CC(=O)C(O)C#CN=O | 0.00 |
| ON=C=C=C(O)C1=CCO1 | 0.32 ± 0.03 |
| O=NC#C[C@@H]1O[C@@]12CCO2 | 1.26 ± 0.03 |
| O=N/C=C1\[C@@H](O)[C@]12C=CO2 | 1.28 ± 0.03 |
| O=NC#CC(O)C1=CCO1 | 1.31 ± 0.03 |
| ON=C=C1OC1C1=CCO1 | 1.33 ± 0.03 |
| O[C@@H]1C2=C=NO[C@@H]3CO[C@@]213 | 1.84 ± 0.03 |

---

| isomer | energy |
|---|---|
| O=C1C=C(S)C(=O)OCN1 | 0.00 |
| O=C1CC(=S)C(=O)OCN1 | 0.28 ± 0.03 |
| O=C1OCNC(O)=CC1=S | 0.61 ± 0.03 |
| O=C=C(S)/C=C(/O)NC=O | 1.02 ± 0.03 |
| C=N/C(O)=C\C(=S)C(=O)O | 1.15 ± 0.03 |
| O=C1C=C([S-])C(=O)OC[NH2+]1 | 1.58 ± 0.03 |
| O=C1S/C1=C/C(O)=N\CO | 1.91 ± 0.03 |
| O=C1OCN=C([OH2+])C=C1[S-] | 3.17 ± 0.03 |

---

| isomer | energy |
|---|---|
| C[Si@@H](C=O)C(=O)[C@H](O)F | 0.00 |
| C[Si@@H]1C(=O)[C@@H](F)O[C@@H]1O | 0.01 ± 0.03 |
| C/[Si](=C/O)C(=O)C(O)F | 0.86 ± 0.03 |
| C/[Si](C=O)=C(\O)C(O)F | 1.17 ± 0.03 |